Calculated reactions, lowest barriers found (gas phase, no zero-point energy; reactants and products apart)

reaction, barrier, reaction energy (kcal/mol)
C[C@](S)(C=O)O[C@@H]1NS1>>C[C@]1(C=O)O[C@@H]([S-])[NH2+]S1  27.5 ± 0.6  +1.0 ± 0.6
C[C@](S)(C=O)O[C@@H]1NS1>>C[C@]1(O[C@@H]2NS2)S[C@@H]1O  37.6 ± 0.7  +3.2 ± 0.6
C[C@](S)(C=O)O[C@@H]1NS1>>CC(=S)C=O.OC1NS1  43.2 ± 0.7  +9.1 ± 0.6
C[C@](S)(C=O)O[C@@H]1NS1>>CC(S)(C=O)OC(=N)S  48.3 ± 2.1  -28.5 ± 0.6
C[C@](S)(C=O)O[C@@H]1NS1>>C1=NS1.CC(O)(S)C=O  61.6 ± 0.7  +19.4 ± 0.6
CCC(O)=C=S.NC(N)=C(O)S>>CCC(O)(C=S)C(N)(N)C(O)=S  10.1 ± 0.8  -39.8 ± 0.8
CCC(O)=C=S.NC(N)=C(O)S>>CCC(O)C(=S)C(N)(N)C(O)=S  13.5 ± 0.8  -41.7 ± 0.9
B[SiH2]C(=C)C.OC1=[BH-]C1=[SH+]>>B[SiH2]C(C)C/[BH-]=C(/O)C#[S+]  30.4 ± 0.7  -18.8 ± 0.7
B[SiH2]C(=C)C.OC1=[BH-]C1=[SH+]>>B[SiH2]C(C)(C)/[BH-]=C(/O)C#[S+]  32.0 ± 0.7  -20.7 ± 0.7